Loss of ethylene, calculated (gas phase, electronic energies; products apart; closed-shell steps only; from a machine-learned potential, ±0.6 kcal/mol)

(barrier, reaction energy; kcal/mol)
C#C/C(P)=C(/S)OCC → C#CC(P)C(=O)S.C=C: 42, 6
C=C(C)P(CC)C1=CCCN1 → C=C.CC(C)=PC1=CCCN1: 53, 30
CCN(C)/C=C1\NC1C → C/N=C/[C@@H]1N[C@H]1C.C=C: 57, 5
CCON=C1CCC1 → C=C.O=NC1CCC1: 63, 35
CCNC(=O)C=O → C=C.N=C(O)C=O: 64, 34
CC#C/C(=C\C)CC → C=C.CC=C=C=CC: 66, 40
CCC(C)/N=C/NO → C/C=N\CNO.C=C: 68, 38
CCONN(CC)N=S → C=C.CCN(N=S)NO: 70, 19
CCOC1CCCN1 → C=C.OC1CCCN1: 72, 18
CCSCC(C)(C)N(C)[SiH2]N → C=C.CN([SiH2]N)C(C)(C)CS: 72, 25
CCOCC(=O)SC → C=C.CSC(=O)CO: 72, 15
C#C/C(=C\N)[SiH](CC)CC[SiH3] → C#C/C(CN)=[SiH]/CC[SiH3].C=C: 73, 66